Isomers by computed energy, kcal/mol (gas phase, no zero-point energy; best shapes found)

isomer,energy
C=CC(=O)C(C)=S,0.0
C=CC(=O)C(=C)S,1.1 ± 0.5
CC1=[S+]CC=C1[O-],8.8 ± 0.5
C=C=C(O)C(C)=S,16.3 ± 0.5
C=CC1(O)SC1=C,18.2 ± 0.5
CC(=S)C1=CCO1,23.1 ± 0.5

---

isomer,energy
CC1=C(C)N[SiH2]CC1,0.0
CC1=N[SiH2]CCC1C,0.4 ± 0.6
CC(=N)/C(C)=C\C[SiH3],33.6 ± 0.6
C=[SiH]NC(C)C(=C)C,40.4 ± 0.6
CC/C(C)=C(/C)N=[SiH2],43.7 ± 0.6
[CH2-]C1=C(C)CC[SiH2][NH2+]1,66.7 ± 0.6

---

isomer,energy
SC1C=CC=CC=C1,0.0
S=CC1C=CCC=C1,3.6 ± 0.6
S[C@H]1[C@H]2C=CC=C[C@@H]12,5.9 ± 0.6

---

isomer,energy
CCOC1=CCSC1=O,0.0
CCOC(=C=O)/C=C\S,42.2 ± 0.6
CCOC(=C=O)C1CS1,43.0 ± 0.6
CCOC1=C([O-])[S+]=CC1,46.7 ± 2.1